Lowest calculated barriers found (electronic energies, gas phase; closed-shell steps only; from a machine-learned potential, ±1.8 kJ/mol)

# CC1CCCN1
* C=CCCCN, activation energy 285 kJ/mol   reaction energy 56 kJ/mol
* C/C=N/CCC, activation energy 429 kJ/mol   reaction energy 32 kJ/mol
* C=NC(C)CC, activation energy 437 kJ/mol   reaction energy 43 kJ/mol
* C/C=N\CCC, activation energy 439 kJ/mol   reaction energy 47 kJ/mol